Loss of methylamine, calculated (gas phase, no zero-point energy; products apart; closed-shell steps only; ±0.7 kcal/mol)

(barrier, reaction energy; kcal/mol)
CN[C@](O)(F)[C@@H](C)OC>>CN.COC(C)C(=O)F  35  +10
CNC(O)OC(N)(N)C(=O)S>>CN.NC(N)(OC=O)C(=O)S  38  +3
CCC(CCl)(NC)P(C)S>>CC/C(=C\Cl)P(C)S.CN  62  +15
CC/C=C/P(CC)NC>>C/C=C/C=P/CC.CN  64  +28
CCC(CCl)(NC)P(C)S>>C/C=C(/CCl)P(C)S.CN  75  +15